Substituent effects on [R]C#N with hydroxyborane, computed (gas phase, electronic energies; relative to separate molecules; lowest routes found; machine-learned potential, ±0.017 eV)

R = chloromethyl: BO.N#CCCl → B/N=C(/O)CCl

R,barrier / eV,reaction energy / eV
aminomethyl,1.33,-0.06
methylsulfonyl,1.24,-0.44
chloro,1.23,-0.37
H,1.38,0.05
mercapto,1.26,-0.17
chloromethyl,1.26,-0.15